Calculated reaction path (gas phase, no zero-point energy; ±2 kJ/mol)

OCC(=S)CC(O)Cl → Cl.O=CCC(=S)CO (loss of hydrogen chloride)

Start (Å)
O 0.319 2.952 0.731
C 0.221 1.588 0.990
C 0.596 0.686 -0.146
S 1.059 1.256 -1.590
C 0.494 -0.785 0.156
C -0.533 -1.484 -0.711
O -0.501 -2.828 -0.398
Cl -2.175 -0.787 -0.393
H 0.600 3.046 -0.190
H 0.860 1.318 1.840
H -0.805 1.317 1.271
H 0.233 -0.954 1.201
H 1.454 -1.260 -0.045
H -0.357 -1.286 -1.767
H -1.122 -3.293 -0.965

Saddle point (Å), 156 kJ/mol above the start
O 0.248 2.874 0.778
C 0.213 1.501 0.996
C 0.749 0.662 -0.124
S 1.167 1.258 -1.566
C 0.797 -0.822 0.174
C -0.178 -1.550 -0.666
O -0.649 -2.649 -0.254
Cl -2.726 -1.118 -1.003
H 0.337 3.016 -0.174
H 0.787 1.271 1.899
H -0.813 1.141 1.171
H 0.612 -1.052 1.223
H 1.789 -1.197 -0.098
H -0.414 -1.191 -1.660
H -1.576 -2.658 -0.714

Product (Å), +30 kJ/mol from the start
O 0.560 2.789 1.056
C 0.616 1.405 1.186
C 0.980 0.658 -0.063
S 1.335 1.401 -1.458
C 0.904 -0.841 0.067
C -0.418 -1.294 -0.514
O -1.295 -1.784 0.156
Cl -3.491 -2.252 -2.059
H 0.793 3.002 0.141
H 1.351 1.124 1.950
H -0.351 1.012 1.528
H 0.953 -1.159 1.107
H 1.706 -1.297 -0.514
H -0.549 -1.125 -1.594
H -2.748 -2.154 -1.007

Bond lengths, start to saddle to product (Å; atoms in order): C6-Cl8 1.81, 2.61, 3.57; O7-H15 0.96, 1.03, 1.90; Cl8-H15 2.78, 1.94, 1.29